Isomers, calculated energies in kcal/mol (electronic energies, gas phase; best shapes found; ±0.5 kcal/mol)

| isomer | energy |
|---|---|
| CS/C=C(\[O-])CO | 0 |
| COCC(=O)C[S-] | 4 |
| CSCC(=O)C[O-] | 15 |
| CSC/C([O-])=C\O | 16 |
| [CH2-]SCC(=O)CO | 23 |
| C=C([O-])COSC | 31 |